Isomers by computed energy, kJ/mol (gas phase, no zero-point energy; best shapes found; from a machine-learned potential, ±3 kJ/mol)

| isomer | energy |
|---|---|
| CN(N)[C@H]1O[C@H](N)O[SiH2]1 | 0 |
| CN(N)C(OC=O)[SiH2]N | 17 |
| CN(N)C([SiH3])OC(N)=O | 41 |
| CN(N)C([SiH3])OC(=N)O | 127 |

| isomer | energy |
|---|---|
| C=C=NC(=C=O)C1C=N1 | 0 |
| C=C=NC#COC1C=N1 | 170 |
| C=C=NC(=C=O)N1C=C1 | 173 |

| isomer | energy |
|---|---|
| CC(=O)C1(N)SCC1=N | 0 |
| C/C(O)=C(\N)SCC#N | 8 |
| C=C(O)C(=N)C(=N)CS | 38 |
| C=C(O)C1(N)SCC1=N | 53 |
| C=C([O-])C(=[NH2+])SCC=N | 109 |
| C=C(O)[C-]([NH3+])SCC#N | 169 |

| isomer | energy |
|---|---|
| CNBCSC(=O)C(S)CBr | 0 |
| CN(BCSC=O)C(S)CBr | 40 |
| C[NH+]([BH-]1CSC1=O)C(S)CBr | 65 |
| C[NH+]1[BH-](CSC=O)C1(S)CBr | 119 |